Easiest reactions found, calculated (gas phase, no zero-point energy; reactants and products apart; from a machine-learned potential, ±2 kJ/mol)

Reactions of C=[N+]=[N-].CC(C)(C)/C=C/C=O
→ CC(C)(C)[C@H]1N=NC[C@@H]1C=O: activation energy 62 kJ/mol, energy change -143 kJ/mol
→ CC(C)(C)/C=C/C1N=NCO1: activation energy 89 kJ/mol, energy change -82 kJ/mol
→ CC(C)(C)/C=C/C1CO1.N#N: activation energy 106 kJ/mol, energy change -190 kJ/mol
→ C=NNC(=O)/C=C/C(C)(C)C: activation energy 173 kJ/mol, energy change -138 kJ/mol

* * *

Reactions of C=CC=O.C=[N+]=[N-]
→ O=CC1CCN=N1: activation energy 43 kJ/mol, energy change -143 kJ/mol
→ O=CC1CN=NC1: activation energy 50 kJ/mol, energy change -143 kJ/mol
→ C=CC1CN=NO1: activation energy 60 kJ/mol, energy change -35 kJ/mol
→ N#N.O=CC1CC1: activation energy 72 kJ/mol, energy change -276 kJ/mol
→ C=CC1N=NCO1: activation energy 81 kJ/mol, energy change -87 kJ/mol
→ C=CC1CO1.N#N: activation energy 83 kJ/mol, energy change -198 kJ/mol
→ C=NN1CC1C=O: activation energy 121 kJ/mol, energy change -14 kJ/mol